Calculated reactions, lowest barriers found (electronic energies, gas phase; relative to the pair in contact; products in contact; machine-learned potential, ±0.7 kcal/mol)

reaction, reaction energy, barrier (kcal/mol)
C=NCC(N)=O.CC(=O)[O-] -> C=NCC(=N)[O-].CC(=O)O | 2.4 | 3.5
C=NCC(N)=O.CC(=O)[O-] -> CC(=O)OCNCC(=N)[O-] | 8.8 | 21.3